Loss of hydrogen chloride, calculated (gas phase, electronic energies; products apart; closed-shell steps only; machine-learned potential, ±0.6 kcal/mol)

reaction energy in kcal/mol
CC(C=N)C(=O)Cl | CC(=C=O)C=N.Cl | 21.8
C[C@@H]1SC[C@@H](O)[C@@]1(F)Cl | C[C@@H]1SCC(=O)[C@H]1F.Cl | 10.2
O=C1N=CCN(Cl)O1 | Cl.O=c1nccno1 | -20.7
CC(=O)CC(C)(O)Cl | CC(=O)CC(C)=O.Cl | 11.9
CC[C@@]1(C)CC[C@]1(P)Cl | CCC1(C)CC=C1P.Cl | 20.6
CC(C)(N)CC(N)(O)Cl | CC(C)(N)CC(=N)O.Cl | 7.1
C=CC(C)(C)C(C)Cl | C=CC(C)(C)C=C.Cl | 21.3
COOC(N)(Cl)CCN | COO/C(N)=C\CN.Cl | 21.4
CC[C@@]1(C)CC[C@]1(P)Cl | CCC1(C)CCC1=P.Cl | 16.8
C=C1CC(Cl)C(=O)CO1 | C=C1C=CC(=O)CO1.Cl | 7.8
C[C@](F)(P)[C@](C)(N)Cl | CC(=N)C(C)(F)P.Cl | 14.5
C[C@@H](OCF)O[C@@](C)(O)Cl | CC(=O)OC(C)OCF.Cl | -5.4